Calculated reactions (electronic energies, gas phase; reactants and products apart; closed-shell steps only; from a machine-learned potential)

reactant: CC(=O)[O:3][CH2:1]N=[C:2]=N.[PH3:4]
product: CC(=O)[OH:3].N=[C:2](N=[CH2:1])[PH2:4]
bonds: broken C1–O3, P4–H5; formed C2–P4, O3–H5
reaction energy: -0.7 ± 0.6 kcal/mol
barrier: 48.2 ± 0.6 kcal/mol

reactant: CC(=O)OC[N:1]=[C:2]=N.[PH3:3]
product: CC(=O)OC[N:1]([CH:2]=N)[PH2:3]
bonds: broken P3–H4; formed N1–P3, C2–H4
reaction energy: -24.0 ± 0.6 kcal/mol
barrier: 57.4 ± 0.6 kcal/mol

reactant: CC(=O)OCN=[C:1]=[NH:2].[PH3:3]
product: CC(=O)OC/N=[CH:1]/[NH:2][PH2:3]
bonds: broken P3–H4; formed C1–H4, N2–P3
reaction energy: -25.5 ± 0.6 kcal/mol
barrier: 58.0 ± 0.6 kcal/mol

reactant: C[C:2](=O)[O:1]CN=C=N.[PH3:3]
product: C[C:2](=O)[PH2:3].N=C=NC[OH:1]
bonds: broken O1–C2, P3–H4; formed O1–H4, C2–P3
reaction energy: 13.3 ± 0.6 kcal/mol
barrier: 64.0 ± 0.7 kcal/mol

reactant: C[C:1](OCN=C=N)=[O:2].[PH3:3]
product: C[CH:1](OCN=C=N)[O:2][PH2:3]
bonds: broken P3–H4; formed C1–H4, O2–P3
reaction energy: -0.1 ± 0.6 kcal/mol
barrier: 67.8 ± 0.6 kcal/mol

reactant: C[C:2](=O)[O:1]CN=C=N.[PH3:3]
product: C[CH:2]=O.N=C=NC[O:1][PH2:3]
bonds: broken O1–C2, P3–H4; formed O1–P3, C2–H4
reaction energy: 13.1 ± 0.6 kcal/mol
barrier: 75.9 ± 0.7 kcal/mol

---

reactant: O=C(O)CN=[C:1]=[NH:2].[PH3:3]
product: O=C(O)C/N=[C:1](/[NH2:2])[PH2:3]
bonds: broken P3–H4; formed C1–P3, N2–H4
reaction energy: -21.5 ± 0.6 kcal/mol
barrier: 53.0 ± 0.6 kcal/mol

reactant: N=[C:2]=[N:1]CC(=O)O.[PH3:3]
product: N=[C:2]([NH:1]CC(=O)O)[PH2:3]
bonds: broken P3–H4; formed N1–H4, C2–P3
reaction energy: -23.8 ± 0.6 kcal/mol
barrier: 56.5 ± 0.6 kcal/mol

reactant: O=C(O)CN=[C:1]=[NH:2].[PH3:3]
product: O=C(O)C/N=[CH:1]\[NH:2][PH2:3]
bonds: broken P3–H4; formed C1–H4, N2–P3
reaction energy: -20.8 ± 0.6 kcal/mol
barrier: 62.4 ± 0.6 kcal/mol

reactant: N=C=NC[C:1](O)=[O:2].[PH3:3]
product: N=C=NC[CH:1](O)[O:2][PH2:3]
bonds: broken P3–H4; formed C1–H4, O2–P3
reaction energy: -4.2 ± 0.6 kcal/mol
barrier: 70.7 ± 0.6 kcal/mol

---

reactant: OCN=[C:1]=[NH:2].[PH3:3]
product: OC/N=[CH:1]/[NH:2][PH2:3]
bonds: broken P3–H4; formed C1–H4, N2–P3
reaction energy: -24.6 ± 0.4 kcal/mol
barrier: 57.0 ± 2.0 kcal/mol

reactant: N=[C:2]=[N:1]CO.[PH3:3]
product: N=[CH:2][N:1](CO)[PH2:3]
bonds: broken P3–H4; formed N1–P3, C2–H4
reaction energy: -28.1 ± 0.4 kcal/mol
barrier: 57.7 ± 0.4 kcal/mol

---

reactant: CC(=O)NCN=[C:1]=[NH:2].[PH3:3]
product: CC(=O)NC/N=[CH:1]/[NH:2][PH2:3]
bonds: broken P3–H4; formed C1–H4, N2–P3
reaction energy: -23.0 ± 0.6 kcal/mol
barrier: 59.9 ± 0.6 kcal/mol

reactant: C[C:3](NC[N:1]=[C:2]=N)=[O:4].[PH3:5]
product: C[CH:3]1NC[N:1]([PH2:5])[C:2](=N)[O:4]1
bonds: broken P5–H6; formed N1–P5, C2–O4, C3–H6
reaction energy: -13.4 ± 0.6 kcal/mol
barrier: 62.6 ± 0.7 kcal/mol

reactant: C[C:1](NCN=C=N)=[O:2].[PH3:3]
product: C[CH:1](NCN=C=N)[O:2][PH2:3]
bonds: broken P3–H4; formed C1–H4, O2–P3
reaction energy: 5.3 ± 0.6 kcal/mol
barrier: 70.8 ± 0.7 kcal/mol